Computed reactions, easiest found (electronic energies, gas phase; products apart, ions in contact; ±0.6 kcal/mol)

From C[C@H]1C[C@H]1[CH+]Cl
- CC[CH+]/C=C\Cl: barrier 33 kcal/mol   reaction energy -4 kcal/mol
From CO[C@](C)(CN)[C@H](N)Br
- COC(C)(C=[NH2+])CN.[Br-]: barrier 17 kcal/mol   reaction energy 9 kcal/mol
- C/C(=C/N)C(N)Br.CO: barrier 69 kcal/mol   reaction energy 9 kcal/mol
- C[NH2+]C[C@@](C)([O-])[C@H](N)Br: barrier 69 kcal/mol   reaction energy 25 kcal/mol
- C=C(CN)C(N)Br.CO: barrier 77 kcal/mol   reaction energy 18 kcal/mol
- C/C(CN)=C(\N)Br.CO: barrier 81 kcal/mol   reaction energy 19 kcal/mol